Isomers by computed energy, kJ/mol (gas phase, electronic energies; best shapes found; ±2 kJ/mol)

CCNC1(C)N=CCO1  0
CCC1(NC)N=CCO1  8
CCC(C)(N)/N=C\C=O  39
CCC1(C)N=CCON1  144
CC/C(C)=N/C=C\ON  205
C/C=C(C)/N=C\CON  230
CCC1(C)[N-]C=CO[NH2+]1  325

C=NCSN(C)O  0
CN(O)CN1CS1  30
[CH2-]/[S+]=N\CN(C)O  76

CC(C)(C)C=S  0
CC(C)CC=S  8
C=C(C)CCS  10
C=CC(C)(C)S  11
CC1(C)CC1S  34
C[C@@H]1C[C@@]1(C)S  37

N=C1NC(S)C(=O)O1  0
N#CNC(S)C(=O)O  50
N#CNC(S)=C(O)O  118
N#CNC1SC1(O)O  136